Calculated start, saddle point and product (gas phase, no zero-point energy; from a machine-learned potential, ±3 kJ/mol)

CCCC(Cl)=C=C(C)F → C=C(F)C#CCCC.Cl (loss of hydrogen chloride)

19
reactant, positions in Å
C -2.23 1.82 -1.64
C -0.81 1.65 -1.11
C -0.45 0.17 -0.95
C 0.93 -0.04 -0.40
Cl 2.22 0.44 -1.48
C 1.22 -0.51 0.78
C 1.47 -1.06 1.93
C 1.68 -2.50 2.24
F 1.57 -0.28 3.04
H -2.47 2.88 -1.77
H -2.35 1.33 -2.60
H -2.95 1.40 -0.95
H -0.10 2.12 -1.78
H -0.70 2.14 -0.14
H -0.52 -0.33 -1.92
H -1.16 -0.31 -0.28
H 1.60 -3.09 1.33
H 0.94 -2.85 2.95
H 2.67 -2.64 2.68

19
transition state, 191 kJ/mol above the reactant
C -1.86 1.91 -1.94
C -0.85 1.51 -0.87
C -1.15 0.10 -0.35
C -0.21 -0.33 0.66
Cl 1.70 -0.89 -1.15
C 0.36 -0.55 1.74
C 1.54 -1.04 2.21
C 2.19 -2.15 1.60
F 2.22 -0.33 3.08
H -1.65 2.92 -2.31
H -1.82 1.23 -2.79
H -2.87 1.91 -1.54
H 0.16 1.51 -1.28
H -0.88 2.21 -0.04
H -1.12 -0.62 -1.17
H -2.15 0.07 0.11
H 2.27 -1.70 0.51
H 1.53 -2.99 1.41
H 3.15 -2.42 2.03

19
product, 49 kJ/mol relative to the reactant
C -1.87 2.04 -1.82
C -0.83 1.53 -0.83
C -1.18 0.13 -0.34
C -0.20 -0.39 0.62
Cl 2.04 -1.12 -1.96
C 0.64 -0.79 1.38
C 1.65 -1.26 2.28
C 2.23 -2.45 2.25
F 2.00 -0.35 3.21
H -1.60 3.03 -2.19
H -1.95 1.37 -2.68
H -2.85 2.11 -1.36
H 0.15 1.50 -1.30
H -0.76 2.21 0.02
H -1.24 -0.56 -1.18
H -2.17 0.14 0.13
H 1.55 -0.95 -0.79
H 1.94 -3.17 1.50
H 2.99 -2.70 2.98

Bond lengths, start to saddle to product (Å; atoms in order): C4–Cl5 1.75, 2.69, 3.50; C8–H17 1.09, 1.18, 3.46; Cl5–H17 4.55, 1.94, 1.29